Substituent effects on [R]NC(=S)NSC ([1,3] hydrogen shift), computed (gas phase, electronic energies; lowest routes found; from a machine-learned potential, ±0.6 kcal/mol)

R = methyl: CNC(=S)NSC → C/N=C(/S)NSC

| R | barrier relative to R = H (kcal/mol) | reaction energy (kcal/mol) |
|---|---|---|
| 4-pyridyl | -2.6 | 11.9 |
| H | 0.0 | 15.9 |
| methyl | 1.5 | 18.1 |
| 2-oxopropyl | 2.9 | 17.5 |
| aminomethyl | 4.1 | 20.7 |
(R = H: 40.8 kcal/mol)